Loss of carbon monoxide: 6 computed examples (gas phase, electronic energies; products apart; closed-shell steps only; machine-learned potential)

barrier, reaction energy in kcal/mol
C=CSC(=O)Cl | C=CSCl.[C-]#[O+] | 68.5 ± 2.0 | 16.3 ± 0.4
N=CC(N)(N)C=O | NC=C(N)N.[C-]#[O+] | 49.0 ± 0.5 | -3.8 ± 0.5
CC1=C(C(=O)F)OCOC1 | CC1=C(F)OCOC1.[C-]#[O+] | 75.9 ± 0.8 | 15.3 ± 0.7
CCCCC(=O)Cl | CCCCCl.[C-]#[O+] | 83.7 ± 0.5 | 11.2 ± 0.5
CCNC(CC)CC(=O)O | CCNC(CC)CO.[C-]#[O+] | 111.7 ± 0.7 | 25.3 ± 0.7
COC(F)C(C)(C)C=O | COC(F)C(C)C.[C-]#[O+] | 80.6 ± 0.6 | -0.3 ± 0.6